Easiest reactions found, calculated (gas phase, electronic energies; products apart; closed-shell steps only; from a machine-learned potential)

COCOC(ON)N(C)C
1. C=O.COC(ON)N(C)C; ΔE 55 ± 3 kJ/mol   Ea = 333 ± 3 kJ/mol
2. C.CN(C)C(ON)OC=O; ΔE -69 ± 3 kJ/mol   Ea = 369 ± 9 kJ/mol

O=C=NC1(CO)CC1
1. OC1=NC2(CC2)CO1; ΔE 4 ± 2 kJ/mol   Ea = 229 ± 2 kJ/mol
2. CCC(C=O)N=C=O; ΔE -73 ± 2 kJ/mol   Ea = 278 ± 2 kJ/mol
3. C=C/C(CO)=N\C=O; ΔE 28 ± 2 kJ/mol   Ea = 284 ± 9 kJ/mol
4. C=C(CO)COC#N; ΔE 89 ± 2 kJ/mol   Ea = 290 ± 2 kJ/mol
5. N#CO.OC=C1CC1; ΔE 211 ± 2 kJ/mol   Ea = 303 ± 2 kJ/mol
6. N#CO.OCC1=CC1; ΔE 288 ± 2 kJ/mol   Ea = 309 ± 2 kJ/mol
7. C=O.O=CN=C1CC1; ΔE 209 ± 2 kJ/mol   Ea = 347 ± 2 kJ/mol
8. O=C=NC1(C=O)CC1.[H][H]; ΔE 94 ± 2 kJ/mol   Ea = 383 ± 2 kJ/mol

OC1N=CN1
1. N=C/N=C/O; ΔE -82 ± 2 kJ/mol   Ea = 49 ± 1 kJ/mol
2. C#N.N=CO; ΔE -43 ± 2 kJ/mol   Ea = 191 ± 1 kJ/mol